Computed reactions and their energies (gas phase, no zero-point energy; reactants and products apart; closed-shell steps only; machine-learned potential)

reactant: CC(=O)NCF.N=CCC(O)F
product: C[C@@](O)(NCF)O[C@H](F)CC=N
reaction energy: 13 ± 4 kJ/mol

reactant: CC(=O)NCF.N=CCC(O)F
product: C[C@@](O)(N/C=C/[C@H](O)F)NCF
reaction energy: 13 ± 4 kJ/mol

reactant: C=C(CN=O)OCCC
product: C=C(/C=[NH+]\[O-])OCCC
reaction energy: -35 ± 3 kJ/mol

reactant: C=C(CN=O)OCCC
product: C=CC.CC(=O)CN=O
reaction energy: 29 ± 3 kJ/mol

reactant: C=C(CN=O)OCCC
product: CCCOC1C=NOC1
reaction energy: -83 ± 3 kJ/mol

reactant: C=C(CN=O)OCCC
product: C=C(/C=[NH+]/[O-])OCCC
reaction energy: -40 ± 3 kJ/mol

reactant: C=C(CN=O)OCCC
product: C=C(/C=N/O)OCCC
reaction energy: -70 ± 3 kJ/mol

reactant: C=C(CN=O)OCCC
product: C=C(/C=N\O)OCCC
reaction energy: -63 ± 3 kJ/mol

reactant: C=C(CN=O)OCCC
product: C#COCCC.C=NO
reaction energy: 149 ± 3 kJ/mol

reactant: C=C(CN=O)OCCC
product: C=C(O)CN=O.C=CC
reaction energy: 70 ± 3 kJ/mol

reactant: C=C(CN=O)OCCC
product: C=CCN=O.CCC=O
reaction energy: 44 ± 3 kJ/mol

reactant: CC(O)PN
product: C/C=P/N.O
reaction energy: 35 ± 1 kJ/mol

reactant: CC(O)PN
product: CC(N)PO
reaction energy: -24 ± 1 kJ/mol

reactant: CC(O)PN
product: C=CPN.O
reaction energy: 57 ± 1 kJ/mol

reactant: CC(O)PN
product: CC=O.NP
reaction energy: 73 ± 1 kJ/mol

reactant: CC(O)PN
product: C.NPC=O
reaction energy: 52 ± 1 kJ/mol

reactant: C=N[C@@]12C[C@@H]1C2(F)F
product: C=NC1(F)CC=C1F
reaction energy: -68 ± 2 kJ/mol

reactant: C=N[C@@]12C[C@@H]1C2(F)F
product: C=NC(=C)C=C(F)F
reaction energy: -97 ± 2 kJ/mol

reactant: C=N[C@@]12C[C@@H]1C2(F)F
product: C/N=C1\C=CC1(F)F
reaction energy: -88 ± 2 kJ/mol

reactant: C=N[C@@]12C[C@@H]1C2(F)F
product: FC/N=C1/CC=C1F
reaction energy: -76 ± 2 kJ/mol

reactant: C=N[C@@]12C[C@@H]1C2(F)F
product: C=NC1=CCC1(F)F
reaction energy: -98 ± 2 kJ/mol

reactant: C=N[C@@]12C[C@@H]1C2(F)F
product: C=CC(N=C)=C(F)F
reaction energy: -86 ± 2 kJ/mol

reactant: CCCCCC(O)OC
product: CCCCCC=O.CO
reaction energy: 60 ± 2 kJ/mol

reactant: CCCCCC(O)OC
product: CCCCC.COC=O
reaction energy: 3 ± 2 kJ/mol

reactant: C=CN/C(=C/O)C(P)=C=S
product: C=CN/C(C=O)=C(\P)C=S
reaction energy: -63 ± 3 kJ/mol

reactant: C=CN/C(=C/O)C(P)=C=S
product: C=CNC1=C(P)C(=S)OC1
reaction energy: -141 ± 3 kJ/mol

reactant: C=CN/C(=C/O)C(P)=C=S
product: O/C=C1/NCCPC1=C=S
reaction energy: -71 ± 3 kJ/mol

reactant: C=CN/C(=C/O)C(P)=C=S
product: C/C=N/C(=C/O)C(P)=C=S
reaction energy: -20 ± 3 kJ/mol

reactant: C[C@@H](ON)[C@@H](O)Cl
product: CC(C=O)ON.Cl
reaction energy: 61 ± 2 kJ/mol

reactant: C[C@@H](ON)[C@@H](O)Cl
product: C/C(=C\O)ON.Cl
reaction energy: 100 ± 2 kJ/mol

reactant: C[C@@H](ON)[C@@H](O)Cl
product: C=CC(O)Cl.NO
reaction energy: 98 ± 2 kJ/mol

reactant: C[C@@H](ON)[C@@H](O)Cl
product: C/C(=C/Cl)ON.O
reaction energy: 80 ± 2 kJ/mol

reactant: C/C(S)=C1\COC1CCl
product: CC(=S)[C@@H]1CO[C@H]1CCl
reaction energy: -13 ± 3 kJ/mol

reactant: C/C(S)=C1\COC1CCl
product: CC(=S)C1=COC1.CCl
reaction energy: 79 ± 3 kJ/mol

reactant: C/C(S)=C1\COC1CCl
product: C/C(S)=C(/C=C/Cl)CO
reaction energy: -35 ± 3 kJ/mol

reactant: C/C(S)=C1\COC1CCl
product: C=C1OC/C1=C(\C)S.Cl
reaction energy: 50 ± 3 kJ/mol

reactant: C/C(S)=C1\COC1CCl
product: C=C(C(C)=S)C(O)CCl
reaction energy: -61 ± 3 kJ/mol

reactant: C/C(S)=C1\COC1CCl
product: C=C=C(C)S.O=CCCl
reaction energy: 85 ± 3 kJ/mol

reactant: C/C(S)=C1\COC1CCl
product: C.S=C=C1COC1CCl
reaction energy: 109 ± 3 kJ/mol